Easiest reactions found, calculated (gas phase, electronic energies; products apart; from a machine-learned potential)

OCSSCCl

| product | reaction energy (kcal/mol) | barrier (kcal/mol) | kind |
|---|---|---|---|
| OCSCSCl | 8 ± 1 | 47 ± 1 |  |
| C=O.SSCCl | 20 ± 1 | 53 ± 1 | loss of formaldehyde |
| OCS.S=CCl | 27 ± 1 | 70 ± 1 |  |
| C1OS1.SCCl | 51 ± 1 | 88 ± 2 |  |